Calculated reactions (electronic energies, gas phase; closed-shell steps only; machine-learned potential)

reaction, barrier (kJ/mol)
CC(C)(O)C1(N)CCN1>>CC(C)(O)C1=NCC1.N  249 ± 3
CC(C)(O)C1(N)CCN1>>C=C.CC(C)(O)C(=N)N  291 ± 3
CC(C)(O)C1(N)CCN1>>CC(C)O.NC1=NCC1  359 ± 3
CC(C)(O)C1(N)CCN1>>CCNC(=N)C(C)(C)O  369 ± 3
CC(C)(O)C1(N)CCN1>>C.CC(=O)C1(N)CCN1  388 ± 3
C=C=CC(C)(C)S>>C=CC1SC1(C)C  163 ± 2
C=C=CC(C)(C)S>>C#CC.CC(C)=S  179 ± 2
C=C=CC(C)(C)S>>CC1=CC(C)(C)S1  231 ± 9
C=C=CC(C)(C)S>>C#CC=C(C)C.S  234 ± 2
C=C=CC(C)(C)S>>C=C=CC(=C)C.S  254 ± 9
C=C=CC(C)(C)S>>C#CC.C=C(C)S  255 ± 2
C[BH2-]OC(=[NH2+])CCC(C)=O>>CBOC(N)CCC(C)=O  83 ± 3
C[BH2-]OC(=[NH2+])CCC(C)=O>>C[BH2-][OH+]C(=N)CCC(C)=O  231 ± 3
C[BH2-]OC(=[NH2+])CCC(C)=O>>C[BH2-]OC1=[NH+]C(C)(O)CC1  232 ± 3
C[BH2-]OC(=[NH2+])CCC(C)=O>>C=C(O)CCC(=[NH2+])O[BH2-]C  315 ± 3
C[BH2-]OC(=[NH2+])CCC(C)=O>>C[BH2-]OC(=[NH2+])C/C=C(/C)O  323 ± 3
C[BH2-]OC(=[NH2+])CCC(C)=O>>C.C[BH2-]OC(=[NH2+])CC=C=O  371 ± 3